Calculated reactions, lowest barriers found (gas phase, electronic energies; products apart; closed-shell steps only; from a machine-learned potential)

Start: C/C(=C\C(C)C)CO

| product | barrier (kcal/mol) | reaction energy (kcal/mol) |
|---|---|---|
| CC(C)CC1(C)CO1 | 68.3 ± 0.3 | 9.5 ± 0.3 |
| C.C=C(/C=C/C)CO | 79.1 ± 0.3 | 18.0 ± 0.3 |
| C.C=C/C=C(\C)CO | 81.0 ± 2.0 | 17.9 ± 0.3 |
| C[C@H]1C[C@@H]1[C@H](C)CO | 88.8 ± 2.0 | 7.4 ± 0.3 |

Start: NC(O)([SiH3])OC(=O)O

| product | barrier (kcal/mol) | reaction energy (kcal/mol) |
|---|---|---|
| NC(=O)[SiH3].O=C(O)O | 2.9 ± 0.6 | -4.3 ± 0.6 |

Start: CC1CN=C=C1C=O

| product | barrier (kcal/mol) | reaction energy (kcal/mol) |
|---|---|---|
| C[C@H]1C[C@]1(C#N)C=O | 19.4 ± 2.1 | -62.4 ± 2.1 |
| C=CCN=C=C=CO | 39.8 ± 2.1 | -14.8 ± 2.1 |
| C[C@H]1C=NC2=C1[C@H]2O | 59.5 ± 2.1 | 7.0 ± 2.1 |

Start: CCOCC(=O)C(C)(S)OC

| product | barrier (kcal/mol) | reaction energy (kcal/mol) |
|---|---|---|
| CCOCC(=O)C(C)=S.CO | 40.9 ± 0.8 | 14.7 ± 0.8 |
| CCOCC=O.COC(C)=S | 75.4 ± 0.8 | 9.9 ± 0.8 |
| CCOCC(=O)C(C)=O.CS | 81.4 ± 0.8 | 3.2 ± 0.8 |

Start: CCC1=CPCC(N)=C1O

| product | barrier (kcal/mol) | reaction energy (kcal/mol) |
|---|---|---|
| CCC1=C(O)C(=N)CPC1 | 63.2 ± 0.7 | -9.0 ± 0.7 |

Start: S=C1ONSNSS1

| product | barrier (kcal/mol) | reaction energy (kcal/mol) |
|---|---|---|
| N#SNSSC(O)=S | 10.6 ± 0.6 | -19.6 ± 0.6 |
| O=C=S.[nH]1s[nH]ss1 | 10.9 ± 0.6 | -42.8 ± 0.6 |
| NSSN=S.O=C=S | 52.0 ± 0.6 | -34.3 ± 2.1 |
| S=NSNOC(=S)S | 59.7 ± 2.1 | 21.7 ± 2.1 |

Start: O[C@H]1C[C@H](C2CC2)SO1

| product | barrier (kcal/mol) | reaction energy (kcal/mol) |
|---|---|---|
| O=CCC(SO)C1CC1 | 46.5 ± 0.6 | 5.4 ± 0.6 |
| O/C=C/C(SO)C1CC1 | 68.9 ± 0.6 | 15.4 ± 0.6 |
| C1=CC(C2CC2)SO1.O | 68.9 ± 0.6 | 18.7 ± 0.6 |
| CC(SOC=O)C1CC1 | 85.2 ± 0.6 | -2.8 ± 0.6 |

Start: CC[C@H](O)[C@@H](F)C#CC#CO

| product | barrier (kcal/mol) | reaction energy (kcal/mol) |
|---|---|---|
| CCC=O.OC#CC=C=CF | 53.1 ± 0.8 | 23.6 ± 0.8 |
| CC[C@H](O)[C@@H](F)C#CC=C=O | 61.1 ± 0.8 | -28.2 ± 0.8 |
| CC[C@@]1(O)C(=C=C=CO)[C@@H]1F | 74.0 ± 0.8 | 9.0 ± 0.8 |
| CC[C@@H]1OC(C#CO)=C[C@@H]1F | 85.8 ± 0.8 | -24.4 ± 0.8 |
| CC.O=CC(F)C#CC#CO | 92.4 ± 0.8 | 20.8 ± 0.8 |